Computed reactions, easiest found (gas phase, electronic energies; reactants and products apart)

C#CNC(=C)SN

| product | barrier (kcal/mol) | reaction energy (kcal/mol) |
|---|---|---|
| NSC1=[NH+][C-]=CC1 | 36.5 ± 0.5 | +9.3 ± 0.5 |
| C#CNC(C)=S=N | 43.6 ± 0.5 | +21.4 ± 0.5 |
| C=C1NSC(=C)N1 | 54.8 ± 0.5 | -31.2 ± 0.5 |
| C#C/N=C(/C)SN | 55.8 ± 0.5 | -8.3 ± 0.5 |
| C#CNC(=S)CN | 61.0 ± 2.1 | -18.2 ± 0.5 |
| C#CSN.C=C=N | 63.8 ± 0.5 | +25.7 ± 0.5 |

* * *

C=C1CC=C(N)NC1

| product | barrier (kcal/mol) | reaction energy (kcal/mol) |
|---|---|---|
| C=C1[CH-][NH+]=C(N)CC1 | 52.2 ± 0.6 | +28.4 ± 0.6 |
| C=C1CC=C([NH3+])[N-]C1 | 55.5 ± 0.6 | +45.2 ± 0.6 |
| C=C1CC=C([NH-])[NH2+]C1 | 56.5 ± 0.6 | +41.1 ± 0.6 |
| C=C1CCC(=N)NC1 | 57.8 ± 0.6 | -7.2 ± 0.6 |
| C[C@@]12CN=C(N)[C@@H]1C2 | 75.3 ± 0.6 | -4.0 ± 0.6 |
| CC12CC=C(N)N1C2 | 76.2 ± 0.6 | +11.2 ± 0.6 |
| C=C1CCC(N)=NC1 | 81.5 ± 0.6 | -9.1 ± 0.6 |

* * *

CC#CC(=N)Cl.CN(P)/N=C/Cl

| product | barrier (kcal/mol) | reaction energy (kcal/mol) |
|---|---|---|
| C/C=C(/PN(C)/N=C/Cl)C(=N)Cl | 33.9 ± 0.9 | -41.1 ± 0.8 |
| C/C(=C\C(=N)Cl)PN(C)/N=C/Cl | 36.0 ± 0.8 | -43.5 ± 0.8 |